Loss of hydrogen bromide, calculated barrier and reaction energy (gas phase, no zero-point energy; products apart; ±2 kJ/mol)

(barrier, reaction energy; kJ/mol)
CC[C@@H](P)[C@H](C)Br>>Br.C=CC(P)CC  210  90
CS[C@@]1(Cl)C[C@H](S)[C@H]1[C@@H](S)Br>>Br.CS[C@@]1(Cl)C[C@H](S)[C@H]1C=S  139  72
CC(CBr)CCN>>Br.C=C(C)CCN  228  79
OC1(Br)C=CCC1>>Br.OC1=CC=CC1  112  76
CS[C@@]1(Cl)C[C@H](S)[C@H]1[C@@H](S)Br>>Br.CS[C@@]1(Cl)C[C@H](S)/C1=C/S  174  74
CN(S)NCBr>>Br.C=NN(C)S  107  57